Computed reactions and their energies (gas phase, electronic energies; reactants and products apart; ±0.6 kcal/mol)

product, reaction energy (kcal/mol)

Start: CCP(S)CS.N=C(O)OC=S
CCP(S)CSC=S.N=C(O)O	-14

Start: C=COCCP.CN(N)C[SiH3]
CC(NN(C)C[SiH3])OCCP	-23
C=CCN(C)N.[SiH3]OCCP	-28

Start: [N-]=[N+]=NCCC1CC1
N#N.N=CCC1CC1	-51
C=CC1CC1.[N-]=[N+]=N	18
N=N/N=C/CC1CC1	10
C=CCC/N=N\N=C	15
N=N/N=C\CC1CC1	13
C1CC2CN(C2)N=N1	24

Start: CNC(=O)C(N)C#N
C/N=C(/O)C(N)C#N	18
CN/C(O)=C(\N)C#N	13
CN=C=O.N=C=CN	47